Calculated reactions, lowest barriers found (gas phase, electronic energies; reactants and products apart; closed-shell steps only)

Reactant: C=C/C=C/OC.COC(C)=O
Product: CO[C@H]1C=CCO[C@@]1(C)OC
Barrier: 46 ± 1 kcal/mol
Reaction energy: 1 ± 1 kcal/mol

Reactant: C=C/C=C/OC.COC(C)=O
Product: C=CCC(OC)OC(=C)OC
Barrier: 48 ± 1 kcal/mol
Reaction energy: 14 ± 1 kcal/mol

Reactant: C=C/C=C/OC.COC(C)=O
Product: C=C(OC)OC(C)/C=C/OC
Barrier: 49 ± 1 kcal/mol
Reaction energy: 13 ± 1 kcal/mol

Reactant: C=C/C=C/OC.COC(C)=O
Product: CC/C=C/C(OC)OC(C)=O
Barrier: 78 ± 1 kcal/mol
Reaction energy: -24 ± 1 kcal/mol

---

Reactant: C/N=C/N1CO1.CC(=N)CSN
Product: C=N[C@H](N1CO1)[C@@](C)(N)CSN
Barrier: 34 ± 1 kcal/mol
Reaction energy: -12 ± 1 kcal/mol

---

Reactant: CC(=O)C(C)NN
Product: C/C=C(\C)O.N=N
Barrier: 49 ± 1 kcal/mol
Reaction energy: 30 ± 1 kcal/mol

Reactant: CC(=O)C(C)NN
Product: C/C(O)=C(\C)NN
Barrier: 52 ± 1 kcal/mol
Reaction energy: 9 ± 1 kcal/mol

Reactant: CC(=O)C(C)NN
Product: C[C@H]1NN[C@]1(C)O
Barrier: 52 ± 1 kcal/mol
Reaction energy: 13 ± 1 kcal/mol

Reactant: CC(=O)C(C)NN
Product: CC(=N)C(C)=O.N
Barrier: 63 ± 1 kcal/mol
Reaction energy: -13 ± 1 kcal/mol

Reactant: CC(=O)C(C)NN
Product: CC(N)=O.CC=N
Barrier: 64 ± 1 kcal/mol
Reaction energy: -19 ± 1 kcal/mol

Reactant: CC(=O)C(C)NN
Product: C=C(O)C(C)NN
Barrier: 70 ± 1 kcal/mol
Reaction energy: 13 ± 1 kcal/mol

Reactant: CC(=O)C(C)NN
Product: C/C(O)=C(/C)NN
Barrier: 72 ± 1 kcal/mol
Reaction energy: 14 ± 1 kcal/mol

---

Reactant: COC(=O)Cc1ccc(Cl)cc1.P
Product: COC(O)(P)Cc1ccc(Cl)cc1
Barrier: 54 ± 1 kcal/mol
Reaction energy: 4 ± 1 kcal/mol

Reactant: COC(=O)Cc1ccc(Cl)cc1.P
Product: COC(=O)CC1=CC=C(Cl)C(P)C1
Barrier: 56 ± 2 kcal/mol
Reaction energy: 6 ± 1 kcal/mol

Reactant: COC(=O)Cc1ccc(Cl)cc1.P
Product: COC(Cc1ccc(Cl)cc1)OP
Barrier: 67 ± 1 kcal/mol
Reaction energy: -2 ± 1 kcal/mol

Reactant: COC(=O)Cc1ccc(Cl)cc1.P
Product: COP.O=CCc1ccc(Cl)cc1
Barrier: 71 ± 1 kcal/mol
Reaction energy: 12 ± 1 kcal/mol

Reactant: COC(=O)Cc1ccc(Cl)cc1.P
Product: COC=O.PCc1ccc(Cl)cc1
Barrier: 77 ± 2 kcal/mol
Reaction energy: 3 ± 1 kcal/mol

---

Reactant: CC(C)(C)c1ccc(C(=O)O)o1
Product: CC(C)(C)C(=O)C=C=CC(=O)O
Barrier: 93 ± 1 kcal/mol
Reaction energy: 31 ± 1 kcal/mol

---

Reactant: CC(=O)OCF.Nc1ccccc1
Product: CC(O)(Nc1ccccc1)OCF
Barrier: 36 ± 1 kcal/mol
Reaction energy: 2 ± 1 kcal/mol

Reactant: CC(=O)OCF.Nc1ccccc1
Product: C[C@](O)(OCF)[C@@H]1C=CC=CC1=N
Barrier: 39 ± 1 kcal/mol
Reaction energy: 23 ± 1 kcal/mol

Reactant: CC(=O)OCF.Nc1ccccc1
Product: C[C@](O)(OCF)[C@H]1C=CC=CC1=N
Barrier: 40 ± 1 kcal/mol
Reaction energy: 22 ± 1 kcal/mol

Reactant: CC(=O)OCF.Nc1ccccc1
Product: C[C@]1(OCF)O[C@@]2(N)C=C[C@@H]1C=C2
Barrier: 44 ± 1 kcal/mol
Reaction energy: 33 ± 1 kcal/mol

Reactant: CC(=O)OCF.Nc1ccccc1
Product: C[C@]1(OCF)O[C@@H]2C=C[C@@]1(N)C=C2
Barrier: 59 ± 1 kcal/mol
Reaction energy: 40 ± 1 kcal/mol

Reactant: CC(=O)OCF.Nc1ccccc1
Product: C[C@]1(OCF)O[C@H]2C=C[C@@H]1C=C2N
Barrier: 60 ± 1 kcal/mol
Reaction energy: 36 ± 1 kcal/mol

Reactant: CC(=O)OCF.Nc1ccccc1
Product: C=C(OCF)OC1CC=CC=C1N
Barrier: 66 ± 1 kcal/mol
Reaction energy: 46 ± 1 kcal/mol

Reactant: CC(=O)OCF.Nc1ccccc1
Product: NC1(CC(=O)OCF)C=CCC=C1
Barrier: 69 ± 1 kcal/mol
Reaction energy: 16 ± 1 kcal/mol

Reactant: CC(=O)OCF.Nc1ccccc1
Product: C[C@H](OCF)O[C@H]1C=CC=CC1=N
Barrier: 76 ± 1 kcal/mol
Reaction energy: 40 ± 1 kcal/mol

Reactant: CC(=O)OCF.Nc1ccccc1
Product: CC(=O)O[C@H](F)[C@H]1C=CCC(N)=C1
Barrier: 80 ± 1 kcal/mol
Reaction energy: 7 ± 1 kcal/mol

Reactant: CC(=O)OCF.Nc1ccccc1
Product: C.O=C(Nc1ccccc1)OCF
Barrier: 81 ± 1 kcal/mol
Reaction energy: -6 ± 1 kcal/mol

Reactant: CC(=O)OCF.Nc1ccccc1
Product: CC(=O)O[C@H](F)[C@@H]1C=C[C@@H](N)C=C1
Barrier: 83 ± 1 kcal/mol
Reaction energy: 12 ± 1 kcal/mol

---

Reactant: COC(=O)C[N+](=O)[O-].Cl
Product: CO.O=C(Cl)C[N+](=O)[O-]
Barrier: 35 ± 1 kcal/mol
Reaction energy: 16 ± 1 kcal/mol

Reactant: COC(=O)C[N+](=O)[O-].Cl
Product: COC(=O)CCl.O=NO
Barrier: 57 ± 1 kcal/mol
Reaction energy: -1 ± 1 kcal/mol

Reactant: COC(=O)C[N+](=O)[O-].Cl
Product: COC(=O)CN=O.OCl
Barrier: 59 ± 2 kcal/mol
Reaction energy: 38 ± 1 kcal/mol

---

Reactant: CCSCC(N)C(C)=S
Product: CCSC/C(N)=C(/C)S
Barrier: 58 ± 1 kcal/mol
Reaction energy: -1 ± 1 kcal/mol

Reactant: CCSCC(N)C(C)=S
Product: C=C(S)C(N)CSCC
Barrier: 62 ± 1 kcal/mol
Reaction energy: 4 ± 1 kcal/mol

Reactant: CCSCC(N)C(C)=S
Product: CC=S.CCSCC=N
Barrier: 75 ± 2 kcal/mol
Reaction energy: 22 ± 1 kcal/mol

Reactant: CCSCC(N)C(C)=S
Product: C.CCSCC1NC1=S
Barrier: 100 ± 1 kcal/mol
Reaction energy: 36 ± 1 kcal/mol

---

Reactant: C=C(C)CC(=O)OCS(C)=O
Product: C=C(C)CC(=O)OC[S+]([CH2-])O
Barrier: 50 ± 1 kcal/mol
Reaction energy: 26 ± 1 kcal/mol

Reactant: C=C(C)CC(=O)OCS(C)=O
Product: C=C(C)CC(=O)O[CH-][S+](C)O
Barrier: 51 ± 1 kcal/mol
Reaction energy: 29 ± 1 kcal/mol

Reactant: C=C(C)CC(=O)OCS(C)=O
Product: C=C(C)CC1(O)O[CH-][S+](C)O1
Barrier: 57 ± 1 kcal/mol
Reaction energy: 50 ± 1 kcal/mol

Reactant: C=C(C)CC(=O)OCS(C)=O
Product: C=C(C)/C=C(\O)OCS(C)=O
Barrier: 76 ± 1 kcal/mol
Reaction energy: 23 ± 1 kcal/mol

Reactant: C=C(C)CC(=O)OCS(C)=O
Product: C=C(C)CCS(C)=O.O=C=O
Barrier: 79 ± 1 kcal/mol
Reaction energy: -19 ± 1 kcal/mol

---

Reactant: C#[N+][O-].COC(=O)CN(C)C
Product: COC1(CN(C)C)OC=NO1
Barrier: 22 ± 1 kcal/mol
Reaction energy: -24 ± 1 kcal/mol

Reactant: C#[N+][O-].COC(=O)CN(C)C
Product: [C-]#[N+]OC(O)(CN(C)C)OC
Barrier: 31 ± 1 kcal/mol
Reaction energy: 9 ± 1 kcal/mol

---

Reactant: C#N.CC(=O)OCc1ccccc1
Product: CC(=O)OCC1=C[C@H]2C=C[C@@H]1C=N2
Barrier: 45 ± 1 kcal/mol
Reaction energy: 23 ± 1 kcal/mol

Reactant: C#N.CC(=O)OCc1ccccc1
Product: CC(=O)OC[C@@]12C=C[C@@H](C=C1)C=N2
Barrier: 46 ± 1 kcal/mol
Reaction energy: 23 ± 1 kcal/mol

Reactant: C#N.CC(=O)OCc1ccccc1
Product: CC(=O)OC[C@@]12C=C[C@@H](C=C1)N=C2
Barrier: 48 ± 1 kcal/mol
Reaction energy: 24 ± 1 kcal/mol

---

Reactant: O=C(Cc1ccc(Cl)cc1)OCc1ccc(F)cc1
Product: C=C1C=CC(F)=CC1OC(=O)Cc1ccc(Cl)cc1
Barrier: 60 ± 1 kcal/mol
Reaction energy: 30 ± 1 kcal/mol